Calculated reactions, lowest barriers found (electronic energies, gas phase; products apart; closed-shell steps only; from a machine-learned potential, ±0.02 eV)

CNC(=N)C(=O)O

| product | barrier (eV) | reaction energy (eV) | kind |
|---|---|---|---|
| CN1C(=N)C1(O)O | 2.81 | 2.38 |  |
| CNC=N.O=C=O | 3.49 | -0.15 | loss of carbon dioxide |